Calculated reactions, lowest barriers found (gas phase, no zero-point energy; products apart; closed-shell steps only; from a machine-learned potential)

O=C(O)Cc1ncccc1CCl

| product | barrier (eV) | reaction energy (eV) | kind |
|---|---|---|---|
| Cc1ncccc1CCl.O=C=O | 3.20 ± 0.04 | -0.24 ± 0.04 | loss of carbon dioxide |
| O=C(O)CC1=NCC=C/C1=C\Cl | 3.92 ± 0.04 | +1.17 ± 0.04 | [1,5] hydrogen shift |

CC(F)C(O)=S

| product | barrier (eV) | reaction energy (eV) | kind |
|---|---|---|---|
| CC(F)C(=O)S | 1.26 ± 0.02 | -0.16 ± 0.02 | [1,3] hydrogen shift |
| C=CC(O)=S.F | 2.76 ± 0.02 | +0.48 ± 0.02 | loss of hydrogen fluoride |
| C/C(F)=C(/O)S | 2.80 ± 0.02 | +0.64 ± 0.02 | [1,3] hydrogen shift |
| C/C=C(/O)SF | 3.36 ± 0.02 | +1.15 ± 0.02 | [1,3] shift of a group |
| CCF.O=C=S | 3.85 ± 0.09 | -0.44 ± 0.02 |  |
| CC(O)C(F)=S | 4.02 ± 0.02 | +0.32 ± 0.02 |  |

F[B-](F)(F)[NH+]=C=NCOC(F)(F)F

| product | barrier (eV) | reaction energy (eV) | kind |
|---|---|---|---|
| C=N/C(F)=[NH+]\[B-](F)(F)F.O=C(F)F | 2.34 ± 0.04 | +0.32 ± 0.04 |  |
| C=NC#[N+][B-](F)(F)F.OC(F)(F)F | 2.45 ± 0.04 | +0.60 ± 0.04 |  |